Calculated reaction energies (electronic energies, gas phase; products apart, ions in contact; ±0.6 kcal/mol)

reactant: CC(N)(N)C(=O)CCl
product: CC(=N)C(=O)CCl.N
reaction energy: 12.0 kcal/mol

reactant: CC(N)(N)C(=O)CCl
product: C[C@]1(N)N[C@@]1(O)CCl
reaction energy: 16.9 kcal/mol

reactant: CC(N)(N)C(=O)CCl
product: C[C@]1(N)N[C@]1(O)CCl
reaction energy: 17.0 kcal/mol

reactant: CC(N)(N)C(=O)CCl
product: CC(N)(N)/C(O)=C\Cl
reaction energy: 8.7 kcal/mol

reactant: CC(N)(N)C(=O)CCl
product: [CH2-]C(N)([NH3+])C(=O)CCl
reaction energy: 58.5 kcal/mol

reactant: CC(N)(N)C(=O)CCl
product: C=C=O.CC(N)=[NH2+].[Cl-]
reaction energy: 6.8 kcal/mol

reactant: CC(N)(N)C(=O)CCl
product: CC(N)(N)/C(O)=C/Cl
reaction energy: 6.0 kcal/mol